[R]CC(=O)CCO: calculated barriers for 24 substituents R (gas phase, no zero-point energy; closed-shell steps only; lowest routes found; ±0.5 kcal/mol)

R = trifluoromethoxy: O=C(CCO)COC(F)(F)F → OC1(COC(F)(F)F)CCO1

R,barrier / kcal/mol,reaction energy / kcal/mol
dimethylphosphino,53,+15
hydroxy,56,+14
aminomethyl,55,+13
2-oxopropyl,55,+17
fluoromethyl,53,+14
carbamoyl,53,+13
amino,53,+14
methylsulfinyl,54,+13
cyanomethyl,53,+14
mercapto,53,+12
methyl,54,+15
ethyl,54,+15
difluoromethyl,53,+13
chloromethyl,53,+14
formyl,53,+13
isopropyl,54,+16
trifluoromethyl,54,+14
methylthio,53,+13
acetyl,55,+12
ethynyl,54,+13
silyl,54,+17
bromo,52,+12
trifluoromethoxy,52,+12
carboxy,53,+11